Loss of methane, calculated barrier (gas phase, electronic energies; closed-shell steps only)

(barrier; kJ/mol)
CCC(C)(N)N(N)[SiH3] → C.CCC(=N)N(N)[SiH3]: 345 ± 2
CC(=O)CC(F)Cl → C.O=C=CC(F)Cl: 388 ± 2
CC[C+](C)C → C.C=C([CH2+])C: 216 ± 1
CCCC(S)C(C)(C)F → C.C=CC(S)C(C)(C)F: 410 ± 9
CC(C)(F)/C(=N\O)OP → C.C/C(F)=C(\N=O)OP: 335 ± 3
C[Si](C)(C)C(F)Cl → C.C=[Si](C)C(F)Cl: 398 ± 2
CC(=O)C(F)Cl → C.O=C=C(F)Cl: 399 ± 2
CC(=O)/C(C)=C(\O)CO → C.CC(=C=O)C(=O)CO: 280 ± 2
C=N[C@@H]1O[C@](C)(S)CC[C@H]1C → C.C=N[C@@H]1OC(=S)CC[C@H]1C: 355 ± 3
CC/C(OC)=C(\N)Br → C.C=C(OC)C(=N)Br: 293 ± 2